Isomers, calculated energies in kJ/mol (electronic energies, gas phase; best shapes found; from a machine-learned potential, ±2 kJ/mol)

isomer,energy
O=C[C@@H]1C=NO[C@@H]1F,0
O=C1CC=NOC1F,3
FC1C=[O+][CH-]C=NO1,259
F[C@H]1ON=C[C@@H]2O[C@@H]12,311

isomer,energy
CC(Br)C(=O)OC(O)(O)O,0
CC(=O)C(Br)OC(O)(O)O,72
C=C(Br)C(O)OC(O)(O)O,107
C[C@]1(Br)O[C@H]1OC(O)(O)O,151

isomer,energy
CCCC(C)COC(C)=O,0
CC(=O)[C@H](C)CC[C@@H](C)O,39
CC(=O)[C@H](C)C[C@@H](C)CO,46
C/C(O)=C(\C)CC(C)CO,94

isomer,energy
N=CNSC(=O)F,0
O=CNNC(F)=S,53
O=C(F)SC1NN1,143
FC(=S)OC1NN1,197

isomer,energy
C/C(C=N)=C(\N)CN,0
C/C(=C\N)C(=N)CN,0
CC(=C/N)/C(N)=C/N,9

isomer,energy
C=C([O-])C(=[NH2+])C(=C)S,0
CC(=S)C1(N)CC1=O,6
C=C(S)C1(N)CC1=O,30